Calculated reactions (gas phase, electronic energies; from a machine-learned potential)

reaction, barrier (kJ/mol)
CC#CC(=O)C=N -> C#N.CC=C=C=O | 170 ± 2
CC#CC(=O)C=N -> C=C=C=C(O)C=N | 253 ± 2
CC#CC(=O)C=N -> CC#CC(O)=C=N | 312 ± 2
CC#CC(=O)C=N -> C/C=C1/N=CC1=O | 349 ± 2
[SiH3]C1=NC1 -> [C-]#[N+]C[SiH3] | 115 ± 1
[SiH3]C1=NC1 -> CC1=N[SiH2]1 | 262 ± 8
[SiH3]C1=NC1 -> N=C1C[SiH2]1 | 276 ± 9
[SiH3]C1=NC1 -> CN=C=[SiH2] | 288 ± 1